[1,4] shift of a group: 10 computed examples (electronic energies, gas phase; closed-shell steps only)

(barrier, reaction energy; kcal/mol)
[N-]=[N+]=NCBr>>C=N/N=N\Br  33.7 ± 0.4  +23.5 ± 0.3
[N-]=[N+]=NC[N+](=O)[O-]>>C=N/N=N\[N+](=O)[O-]  51.9 ± 2.1  +30.1 ± 0.5
[N-]=[N+]=NCc1ccco1>>C=N/N=N\c1ccco1  53.9 ± 0.7  +19.9 ± 0.6
CP(C)CN=[N+]=[N-]>>C=N/N=N\P(C)C  54.4 ± 0.5  +11.0 ± 0.5
[N-]=[N+]=NCN>>C=N/N=N\N  54.6 ± 0.4  +22.2 ± 0.3
[N-]=[N+]=NCB(O)O>>C=N/N=N\B(O)O  56.9 ± 0.5  +10.1 ± 0.5
[N-]=[N+]=NCO>>C=N/N=N\O  66.0 ± 0.3  +32.2 ± 0.3
[N-]=[N+]=NCC(=O)O>>C=N/N=N\C(=O)O  66.7 ± 0.5  +19.8 ± 0.5
N#CCCN=[N+]=[N-]>>C=N/N=N\CC#N  73.4 ± 0.5  +23.0 ± 0.5
[N-]=[N+]=NCCC(=O)O>>C=N/N=N\CC(=O)O  75.0 ± 0.6  +22.3 ± 0.6